Loss of ethanol, calculated (gas phase, no zero-point energy; products apart; closed-shell steps only; from a machine-learned potential, ±3 kJ/mol)

(barrier, reaction energy; kJ/mol)
CCOCN(CC)CC → CCO.[CH]N(CC)CC: 235, +204
C=CCN(CC)OCC → C=C/C=N/CC.CCO: 236, -87
C=CCN(CC)OCC → C=CC/N=C\C.CCO: 255, -67
CCCOC(C)(C)OCC → C=C(C)OCCC.CCO: 274, +86
CCOC(C)(C)C(N)O → C=C(C)C(N)O.CCO: 302, +87
C/C=C(\[SiH3])OCC → CC#C[SiH3].CCO: 314, +78